Computed reactions, easiest found (gas phase, electronic energies; relative to separate molecules; closed-shell steps only; from a machine-learned potential, ±3 kJ/mol)

reaction, barrier, reaction energy (kJ/mol)
CCS/N=C/N.S=C1CSNO1>>CCSN(C=N)SC1CSNO1,193,-15
C=CC/C(=C\CCOC)CN>>COC/C=C\[C@]1(CN)C[C@@H]1C,192,23
C=CC/C(=C\CCOC)CN>>COCC/C=C(/CN)C1CC1,287,24